Calculated relative energies of isomers, eV (gas phase, electronic energies; best shapes found; machine-learned potential)

CC1NC(=S)CC=C1CCl  0.00
CC1N=C(S)CC=C1CCl  0.41 ± 0.03
C/C=C(/CCl)C(C)N=C=S  0.59 ± 0.03
CC1=N[C@]2(S)C[C@@H]2[C@@H]1CCl  0.91 ± 0.03
C[C@H]1N[C@@]2(S)C[C@H]2/C1=C\Cl  1.43 ± 0.03

CC1C=CC2=C1CC=C2  0.00
C[C@H]1C=CC2=CC=C[C@H]21  0.08 ± 0.02
C[C@H]1C=C[C@H]2C=CC=C21  0.24 ± 0.02

CC(=C=O)N(C)CN  0.00
CN(CN)C1=C(O)C1  1.50 ± 0.02
C[NH+](CN)C1=C([O-])C1  2.24 ± 0.02

C=CCC1(CC)C=COCO1  0.00
C=CCC1(CC)OCOC1=C  0.02 ± 0.02
C#CC1(CC)CCCOCO1  0.84 ± 0.02
C#CC(CC)(CC=C)OCO  1.29 ± 0.02

COC(=C=O)C(=O)CCNN  0.00
COC(=C=O)C1(O)CCNN1  0.03 ± 0.03
COC(=C=O)/C(O)=C/CNN  0.64 ± 0.03

C[C@H]1[C@H]2CC[C@@H](C)[C@]1(N)CC2  0.00
CC[C@]1(N)C(C)=CCC[C@H]1C  0.37 ± 0.03
CC[C@]12N[C@@]1(C)CCC[C@H]2C  0.78 ± 0.03

NC1=NOOC1  0.00
N=C1COON1  0.44 ± 0.02
N=C(C[O-])[NH+]=O  0.68 ± 0.09

CC(=O)C1CC1  0.00
C=CC1(O)CC1  0.83 ± 0.01
CC1OC12CC2  1.60 ± 0.01
CC(O)C1=CC1  1.89 ± 0.01

NC=C=C(C=S)C(=O)O  0.00
C#C/C(=C\SN)C(=O)O  0.23 ± 0.03
C=C=C(/C=[S+]\[NH-])C(=O)O  0.95 ± 0.03

COC(=O)C(Br)CO  0.00
CO[C@]1(O)OC[C@H]1Br  1.06 ± 0.02
CO/C(O)=C(\Br)CO  1.22 ± 0.02